Calculated relative energies of isomers, kcal/mol (gas phase, electronic energies; best shapes found; ±0.6 kcal/mol)

CS[C@@H]1CSC[C@@]1(N)Cl  0.0
CSC(N)(Cl)C1CSC1  19.9
C=C(CS)C(N)(Cl)SC  20.9

CC1=C(Cl)C(=N)C=C1  0.0
[C-]#[N+]C1CC(C)=C1Cl  30.7
CC1=C(Cl)C2=NC2C1  54.7
C=C1CC2NC2=C1Cl  66.7

C=C/C(=C/C(N)=P)N=C  0.0
C=C/C(=N/C)C1=[PH]=C1N  15.2
C=N/C(C#CN)=C/CP  23.5
C=CC(=C=C(N)P)N=C  23.9
C=NC1=C(C(=N)P)C1C  39.5
C=C/C(=N/C)C1=C(P)N1  55.0

N=COCC1(O)NCCCS1  0.0
CC1(ONC=O)NCCCS1  23.9
C1CNC2(COCNO2)SC1  35.1
C=NOC1(CO)NCCCS1  39.0
SCCC/N=C1\COCNO1  49.0
C=CCNC1(S)COCNO1  55.0

OC1=C[C@H]2CNC(=S)[C@@H]12  0.0
C=NC(=S)/C=C/C=C/O  17.5
O[C@H]1C=C[C@@H]1CN=C=S  19.9
C=CC(C=O)C(=S)N=C  22.3
CN1C(=S)[C@H]2C(O)=C[C@H]21  27.0
O[C@H]1[C@@H]2[C@H](CN=C=S)[C@H]12  36.8
C=NC(=S)[C@@H]1C=C[C@H]1O  37.0

NC1C2[BH2-][NH+]3C(C2)C13  0.0
B/C=C(N)\C=C(/C)N  7.3
B[C@@H]1C[C@H](N)C=C1N  11.7
NC1=C[C@@H]([NH3+])[C@H]2[BH2-][C@@H]12  30.3